Calculated reaction energies (electronic energies, gas phase)

CC(c1ccc(N)c[cH:2]1)[O-:1]>>CC(c1ccc(N)c[c-:2]1)[OH:1]
broken C2–H3; formed O1–H3
reaction energy 0.62 ± 0.03 eV

Nc1ccc(C([CH3:1])[O-:2])cc1>>Nc1ccc(C([CH2-:1])[OH:2])cc1
broken C1–H3; formed O2–H3
reaction energy 1.10 ± 0.03 eV

C[CH:1](c1ccc(N)cc1)[O-:2]>>C[C-:1](c1ccc(N)cc1)[OH:2]
broken C1–H3; formed O2–H3
reaction energy 0.80 ± 0.09 eV

CC([O-])c1ccc([NH2:2])[cH:1]c1>>CC([O-])C1=C[CH2:1]C(=[NH:2])C=C1
broken N2–H3; formed C1–H3
reaction energy 0.91 ± 0.03 eV